Computed barriers and reaction energies (gas phase, electronic energies; reactants and products apart; machine-learned potential, ±3 kJ/mol)

CN[C@H:1]1[O:2][CH2:3][C@H:4]1C(=O)Cl → CN[CH:1]=[O:2].O=C(Cl)[CH:4]=[CH2:3] (retro-[2+2] cycloaddition): broken C1–C4, O2–C3; barrier 93 kJ/mol   ΔE = -42 kJ/mol

C[NH:1][C@H]1OC[C@H]1[C:2](=O)[Cl:3] → C[N:1]1[C@H]2OC[C@H]2[C:2]1=O.[ClH:3] (loss of hydrogen chloride): broken N1–H4, C2–Cl3; formed N1–C2, Cl3–H4; barrier 109 kJ/mol   ΔE = 50 kJ/mol

CN[C@H:1]1[O:2][CH2:3][C@H:4]1C(=O)Cl → CN/[CH:1]=[CH:4]\C(=O)Cl.[O:2]=[CH2:3] (retro-[2+2] cycloaddition): broken C1–O2, C3–C4; barrier 125 kJ/mol   ΔE = 3 kJ/mol

CN[C@H]1OC[C@H:1]1[C:2](=O)[Cl:3] → CNC1OC[C:1]1=[C:2]=O.[ClH:3] (loss of hydrogen chloride): broken C1–H4, C2–Cl3; formed Cl3–H4; barrier 202 kJ/mol   ΔE = 136 kJ/mol

C[NH:1][C@H]1OC[C@H]1[C:2](Cl)=[O:3] → C[N:1]1[C@H]2OC[C@H]2[C@:2]1(Cl)[OH:3] (rearrangement): broken N1–H4; formed N1–C2, O3–H4; barrier 218 kJ/mol   ΔE = 81 kJ/mol

C1CP([OH:1])C1.CC(S)C[N:3]=[CH2:2] → CC(S)C[NH:3][CH2:2][O:1]P1CCC1 (addition): broken O1–H4; formed O1–C2, H4–N3; barrier 99 kJ/mol   ΔE = -53 kJ/mol

C=NC[CH:3](C)S.O[P:1]1CC[CH2:2]1 → C=NC[C:3](C)(S)[P:1](O)CC[CH3:2] (two become one): broken P1–C2, C3–H4; formed P1–C3, C2–H4; barrier 295 kJ/mol   ΔE = -87 kJ/mol